Calculated reactions (gas phase, no zero-point energy; products apart; ±0.8 kcal/mol)

C=C(N)[C:1]1(C=O)[C:2](=O)[O:3][C:4]1=S>>C=C(N)[C:1](C=O)=[C:4]=S.O=[C:2]=[O:3]
broken C1-C2, O3-C4
energy change -13 kcal/mol, Ea = 35 kcal/mol

O=CC1(C(=[CH2:1])[NH2:2])C(=O)O[C:3]1=[S:4]>>O=C[C@]12C(=O)O[C@@:3]1([SH:4])[CH2:1]C2=[NH:2]
broken N2-H5; formed C1-C3, S4-H5
energy change +10 kcal/mol, Ea = 66 kcal/mol

O=CC1(C(=[CH2:1])[NH2:2])C(=O)OC1=S>>O=CC1(C([CH3:1])=[NH:2])C(=O)OC1=S
broken N2-H3; formed C1-H3
energy change -2 kcal/mol, Ea = 69 kcal/mol